Substituent effects on [R]C(C)(O)C#N, computed (gas phase, no zero-point energy; closed-shell steps only; lowest routes found; machine-learned potential)

R = vinyl: C=CC(C)(O)C#N → C=CC(C)=O.[C-]#[NH+]

barrier, kcal/mol
C=CCC(C)(O)C#N → C=CCC(C)=O.[C-]#[NH+]: 62.2 ± 0.6
CC(O)(C#N)CCO → CC(=O)CCO.[C-]#[NH+]: 58.9 ± 0.6
COC(=O)C(C)(O)C#N → COC(=O)C(C)=O.[C-]#[NH+]: 65.7 ± 0.6
CC(O)(C#N)C#N → CC(=O)C#N.[C-]#[NH+]: 68.5 ± 0.5
CC(O)(C#N)Cc1ccccc1 → CC(=O)Cc1ccccc1.[C-]#[NH+]: 60.9 ± 0.9
CCC(C)(O)C#N → CCC(C)=O.[C-]#[NH+]: 57.6 ± 0.5
COCC(C)(O)C#N → COCC(C)=O.[C-]#[NH+]: 65.2 ± 0.6
CC(O)(C#N)C(F)(F)F → CC(=O)C(F)(F)F.[C-]#[NH+]: 73.3 ± 0.6
CC(O)C#N → CC=O.[C-]#[NH+]: 60.9 ± 0.4
CC(O)(C#N)c1ccco1 → CC(=O)c1ccco1.[C-]#[NH+]: 52.5 ± 0.7
CC(O)(Cl)C#N → CC(=O)Cl.[C-]#[NH+]: 62.9 ± 0.4
CC(O)(C#N)CCl → CC(=O)CCl.[C-]#[NH+]: 61.0 ± 0.5
CC(O)(C#N)OC(F)(F)F → CC(=O)OC(F)(F)F.[C-]#[NH+]: 54.9 ± 0.7
CC#CC(C)(O)C#N → CC#CC(C)=O.[C-]#[NH+]: 57.9 ± 0.6
CC(=O)C(C)(O)C#N → CC(=O)C(C)=O.[C-]#[NH+]: 64.8 ± 0.6
CC(O)(F)C#N → CC(=O)F.[C-]#[NH+]: 59.6 ± 0.5
CC(O)(C#N)C1CCC1 → CC(=O)C1CCC1.[C-]#[NH+]: 59.1 ± 0.7
CC(O)(C#N)C(=O)O → CC(=O)C(=O)O.[C-]#[NH+]: 66.9 ± 0.6
CP(C)C(C)(O)C#N → CC(=O)P(C)C.[C-]#[NH+]: 61.4 ± 0.6
CC(O)(S)C#N → CC(=O)S.[C-]#[NH+]: 55.5 ± 0.4
CC(O)(Br)C#N → CC(=O)Br.[C-]#[NH+]: 65.0 ± 0.4
CC(O)(C#N)CN → CC(=O)CN.[C-]#[NH+]: 59.6 ± 0.5
CC(O)(C#N)C=O → CC(=O)C=O.[C-]#[NH+]: 68.5 ± 0.5
C=CC(C)(O)C#N → C=CC(C)=O.[C-]#[NH+]: 58.7 ± 0.5
C#CC(C)(O)C#N → C#CC(C)=O.[C-]#[NH+]: 60.9 ± 0.5
CC(O)(C#N)C(F)F → CC(=O)C(F)F.[C-]#[NH+]: 73.0 ± 0.6
C#CCC(C)(O)C#N → C#CCC(C)=O.[C-]#[NH+]: 63.2 ± 0.6
CC(C)(O)C#N → CC(C)=O.[C-]#[NH+]: 58.5 ± 0.5